Easiest reactions found, calculated (gas phase, no zero-point energy; products apart; closed-shell steps only; from a machine-learned potential)

reaction, barrier, reaction energy (kcal/mol)
CCCB1OCC=C1C >> C/C=C/COB=CCC  76.0 ± 0.6  55.5 ± 0.6
CCCB1OCC=C1C >> CCCB1OC[C@H]2C[C@@H]12  79.0 ± 2.1  11.0 ± 0.6
CCCB1OCC=C1C >> C.C=CB1OCC=C1C  94.3 ± 2.1  18.8 ± 0.6
CCCB1OCC=C1C >> C=CC.CC1=CCOB1  100.6 ± 0.8  32.9 ± 0.6
CCCB1OCC=C1C >> C[C@H]1B2CCC[C@H]1CO2  126.2 ± 0.8  13.6 ± 0.6